Calculated reaction path (gas phase, electronic energies; from a machine-learned potential, ±0.6 kcal/mol)

CC(=O)NCO[O-] → C/C([O-])=N/COO ([1,4] hydrogen shift)

Reactant (Å):
C 1.44 -0.32 0.88
O 1.78 0.71 1.72
O 1.93 1.88 0.82
N 0.29 0.11 0.11
C -0.70 -0.66 -0.34
C -1.81 0.08 -1.06
O -0.76 -1.89 -0.20
H 1.18 -1.20 1.47
H 2.27 -0.55 0.19
H 0.39 1.12 -0.01
H -1.92 -0.34 -2.06
H -1.63 1.15 -1.13
H -2.74 -0.09 -0.52

Transition state (Å), 2 kcal/mol above it:
C 1.41 -0.37 0.87
O 1.78 0.73 1.67
O 1.63 1.91 0.78
N 0.31 0.11 0.09
C -0.67 -0.66 -0.36
C -1.78 0.08 -1.08
O -0.74 -1.90 -0.25
H 1.14 -1.20 1.53
H 2.24 -0.67 0.22
H 0.62 1.23 0.16
H -1.90 -0.33 -2.08
H -1.58 1.15 -1.15
H -2.72 -0.08 -0.55

Product (Å), at -8 kcal/mol:
C 1.20 -0.28 0.94
O 1.80 0.77 1.70
O 2.02 1.86 0.75
N 0.09 0.26 0.22
C -0.65 -0.65 -0.39
C -1.84 -0.11 -1.17
O -0.48 -1.90 -0.37
H 0.92 -1.02 1.70
H 1.95 -0.72 0.27
H 1.15 1.78 0.29
H -1.83 -0.54 -2.17
H -1.83 0.97 -1.22
H -2.76 -0.45 -0.68

Bond lengths, start to saddle to product (Å; atoms in order): N4–H10 1.02, 1.17, 1.86; O3–H10 1.91, 1.37, 0.99


CCCN(C(C)=S)C(C)Cl → C=CCl.CCC/N=C(\C)S

Reactant (Å):
C 1.82 1.46 2.01
C 0.60 0.99 1.23
C 0.98 -0.03 0.17
N -0.17 -0.47 -0.63
C -0.75 -1.68 -0.46
C -0.31 -2.46 0.76
S -1.86 -2.36 -1.48
C -0.48 0.44 -1.71
C -1.93 0.83 -1.90
Cl 0.23 -0.15 -3.27
H 2.55 1.93 1.35
H 1.55 2.18 2.78
H 2.32 0.62 2.50
H -0.13 0.55 1.91
H 0.11 1.85 0.75
H 1.71 0.39 -0.52
H 1.45 -0.89 0.64
H -1.01 -3.27 0.91
H 0.68 -2.88 0.60
H -0.27 -1.84 1.66
H 0.09 1.34 -1.50
H -2.52 0.01 -2.31
H -1.97 1.68 -2.58
H -2.35 1.13 -0.94

Transition state (Å), 57 kcal/mol above it:
C 2.04 1.20 2.01
C 0.79 0.79 1.25
C 1.12 -0.15 0.08
N -0.02 -0.56 -0.71
C -0.81 -1.50 -0.32
C -0.55 -2.34 0.91
S -2.22 -1.89 -1.25
C -0.62 1.01 -1.92
C -1.99 0.94 -2.14
Cl 0.46 0.71 -3.24
H 2.75 1.71 1.35
H 1.80 1.87 2.82
H 2.54 0.33 2.42
H 0.08 0.30 1.92
H 0.28 1.68 0.87
H 1.81 0.37 -0.59
H 1.65 -1.02 0.46
H -1.33 -3.09 1.00
H 0.41 -2.85 0.82
H -0.53 -1.74 1.81
H -0.18 1.65 -1.17
H -2.22 -0.39 -1.79
H -2.32 0.84 -3.16
H -2.62 1.50 -1.47

Product (Å), at 25 kcal/mol:
C 1.98 1.34 2.39
C 0.73 0.86 1.66
C 1.07 -0.16 0.58
N -0.13 -0.52 -0.16
C -0.67 -1.65 0.05
C -0.22 -2.72 1.02
S -2.13 -2.11 -0.83
C -0.89 1.12 -3.00
C -2.02 1.78 -3.22
Cl 0.21 0.75 -4.28
H 2.68 1.80 1.70
H 1.73 2.08 3.15
H 2.48 0.51 2.88
H 0.02 0.42 2.36
H 0.22 1.70 1.19
H 1.76 0.29 -0.13
H 1.57 -1.02 1.03
H -0.98 -3.49 1.12
H 0.69 -3.19 0.66
H -0.02 -2.29 2.00
H -0.57 0.75 -2.04
H -2.17 -1.01 -1.60
H -2.31 2.12 -4.20
H -2.68 1.99 -2.38

Changing bonds at start, saddle and product (Å; atoms numbered as listed): N4–C8 1.44, 2.07, 3.37; C9–H22 1.08, 1.39, 3.24; S7–H22 2.60, 1.60, 1.34